Calculated relative energies of isomers, kcal/mol (gas phase, no zero-point energy; best shapes found; ±0.8 kcal/mol)

isomer,energy
CCC1=NC[C@H](C=O)[C@H](S)C1,0.0
CCC1=NCC(CO)C(=S)C1,3.3
CC[C@@]12C[C@@H](S1)[C@@H](C=O)CN2,6.6
CCC1=NC[C@@H]2COS[C@@H]2C1,8.8
CC=C=NC[C@@H]1COS[C@@H]1C,40.0

isomer,energy
OC(Br)C1=NCOC1,0.0
O/C(Br)=C1\COCN1,13.5
OCC1=NCC1(O)Br,19.5
C=N/C(CO)=C(/O)Br,20.8